Calculated reactions, lowest barriers found (electronic energies, gas phase; reactants and products apart; from a machine-learned potential)

# C=C(O)C(=C)/C=C(\C)CCC
  C=C(/C=C(\C)C(=C)O)CCC   activation energy 38.6 ± 0.5 kcal/mol; ΔE 0.2 ± 0.4 kcal/mol
  C=C1CC(C)(CCC)OC1=C   activation energy 64.7 ± 2.0 kcal/mol; ΔE -11.2 ± 0.5 kcal/mol

# CC#CC1CS1.[CH2-][S+](C)C
  CC(=C=CC[S-])C[S+](C)C   activation energy 15.6 ± 0.8 kcal/mol; ΔE -26.6 ± 0.7 kcal/mol

# N[C@](O)(CC1CC1)[C@H]1CO1
  N.O=C(CC1CC1)C1CO1   activation energy 42.2 ± 0.7 kcal/mol; ΔE 9.1 ± 0.7 kcal/mol
  N=C(CC1CC1)C1CO1.O   activation energy 50.5 ± 0.7 kcal/mol; ΔE 12.3 ± 0.7 kcal/mol

# CC(=O)NCC(N)(O)F
  CC(=O)NCC(N)=O.F   activation energy 24.6 ± 0.6 kcal/mol; ΔE 0.5 ± 0.6 kcal/mol
  CC(=O)NCC(=O)F.N   activation energy 36.7 ± 0.6 kcal/mol; ΔE 10.0 ± 0.6 kcal/mol
  C[C@]1(O)NC[C@](N)(F)O1   activation energy 39.1 ± 0.7 kcal/mol; ΔE 14.6 ± 0.7 kcal/mol
  C[C@]1(O)NC[C@](O)(F)N1   activation energy 58.0 ± 0.6 kcal/mol; ΔE 17.2 ± 0.6 kcal/mol
  CC(=O)NCC(=N)F.O   activation energy 60.6 ± 0.6 kcal/mol; ΔE 18.9 ± 0.6 kcal/mol
  C=C(O)NCC(N)(O)F   activation energy 71.2 ± 0.6 kcal/mol; ΔE 26.7 ± 0.6 kcal/mol